Isomers by computed energy, kcal/mol (gas phase, electronic energies; best shapes found; machine-learned potential, ±0.6 kcal/mol)

CC[C@H]1CO[C@H](Br)C1  0.0
CC[C@@H]1CCO[C@H]1Br  0.5
CC[C@H]1OCC[C@@H]1Br  2.1
C=C[C@@H](CC)[C@@H](O)Br  10.6
CC/C(=C\Br)CCO  14.5

CC[C@@H](O)C1=N[C@H](O)C1  0.0
CCC/C(CC=O)=N\O  12.2
CC/C=C1\CC(O)N1O  33.0

CC1OCCCNO1  0.0
C=COCCCNO  15.8
C=CCOC(C)ON  15.8

C=C([C@@H](C)N)[C@@H](N)C=C=O  0.0
C=C([C@@H](C)N)[C@@H](N)C#CO  31.7
C=C(/C(N)=C\[C]O)C(C)N  32.4